Easiest reactions found, calculated (gas phase, no zero-point energy; products apart; closed-shell steps only; machine-learned potential)

Start: C/C(CCS)=C1\CC1O

| product | barrier (kJ/mol) | reaction energy (kJ/mol) |
|---|---|---|
| C=C(C)[C@H]1C[C@@H]1O.C=S | 144 ± 3 | +83 ± 3 |
| C=C(CCS)/C(C)=C\O | 196 ± 3 | -83 ± 3 |

---

Start: CC(C)[SiH2]Cl

| product | barrier (kJ/mol) | reaction energy (kJ/mol) |
|---|---|---|
| C=CC.[SiH3]Cl | 312 ± 2 | +135 ± 1 |
| CC1C[SiH2]1.Cl | 326 ± 2 | +272 ± 1 |
| CC(C)([SiH3])Cl | 340 ± 1 | +152 ± 1 |
| CC(C)=[SiH2].Cl | 340 ± 1 | +308 ± 1 |
| C[SiH2]C(C)Cl | 348 ± 1 | +115 ± 1 |
| CC(C)=[SiH]Cl.[H][H] | 367 ± 2 | +239 ± 1 |
| C.C=C[SiH2]Cl | 379 ± 8 | +89 ± 1 |
| C[C@H]1C[Si@@H]1Cl.[H][H] | 386 ± 2 | +197 ± 1 |

---

Start: CC(C)C(C)N=S

| product | barrier (kJ/mol) | reaction energy (kJ/mol) |
|---|---|---|
| C/C=N/S.C=CC | 152 ± 9 | +38 ± 9 |
| C/C=N\S.C=CC | 159 ± 9 | +39 ± 9 |
| C/C(=N\S)C(C)C | 232 ± 9 | -85 ± 9 |
| CC(C)/C=[N+](\C)[S-] | 237 ± 9 | -18 ± 9 |